Lowest calculated barriers found (gas phase, no zero-point energy; reactants and products apart; closed-shell steps only)

Reactions of C/C=C1/CC1=N.N=C1C=CC1=O
1. C[C@H]1C2=C(C2)N[C@H]2C(=N)C(=O)[C@@H]12; activation energy 26.9 ± 0.8 kcal/mol   ΔE -20.1 ± 0.9 kcal/mol  ([4+2] cycloaddition)
2. C[C@H]1C2=C(C2)N[C@H]2C(=O)C(=N)[C@@H]12; activation energy 28.2 ± 0.8 kcal/mol   ΔE -19.3 ± 0.8 kcal/mol  ([4+2] cycloaddition)
3. C[C@H](/N=C1/C=CC1=O)[C@H]1CC1=N; activation energy 70.8 ± 0.9 kcal/mol   ΔE -29.4 ± 0.8 kcal/mol  (addition)
Reactions of CP1NCNSC1(C)CN
1. CP1NC[NH+]([S-])C1(C)CN; activation energy 55.2 ± 2.1 kcal/mol   ΔE +15.4 ± 0.7 kcal/mol  ([1,2] shift of a group)
2. C=NSC(C)(CN)P(C)N; activation energy 57.0 ± 0.7 kcal/mol   ΔE +13.4 ± 0.7 kcal/mol
3. C=PNCNSC(C)CN; activation energy 91.4 ± 0.7 kcal/mol   ΔE +23.5 ± 0.7 kcal/mol
Reactions of CCC(=O)N(S)C=N
1. C#N.CC/C(O)=N\S; activation energy 35.2 ± 0.6 kcal/mol   ΔE +19.0 ± 0.6 kcal/mol  (loss of hydrogen cyanide)
2. C/C=C(\[O-])N(S)C=[NH2+]; activation energy 40.1 ± 0.6 kcal/mol   ΔE +29.0 ± 0.6 kcal/mol  ([1,5] hydrogen shift)
3. CCC(=O)N1SC1N; activation energy 64.6 ± 0.6 kcal/mol   ΔE +12.6 ± 0.6 kcal/mol
4. C/C=C(/O)N(S)C=N; activation energy 70.6 ± 0.6 kcal/mol   ΔE +21.7 ± 0.6 kcal/mol  ([1,3] hydrogen shift)
5. C#N.CCC(=O)NS; activation energy 73.3 ± 0.6 kcal/mol   ΔE +11.0 ± 0.6 kcal/mol  (loss of hydrogen cyanide)
6. CC=C=O.N/C=N\S; activation energy 76.4 ± 0.6 kcal/mol   ΔE +32.0 ± 0.6 kcal/mol
7. NC1CCC(=O)N1S; activation energy 94.2 ± 0.6 kcal/mol   ΔE -12.9 ± 0.6 kcal/mol
Reactions of CO[C@H]1S[C@@H](S)NCC1=O
1. COC(S)C(=O)CNC=S; activation energy 33.0 ± 0.7 kcal/mol   ΔE -1.6 ± 0.7 kcal/mol
2. COC(S)C(=O)C/N=C/S; activation energy 35.6 ± 0.7 kcal/mol   ΔE +8.8 ± 0.7 kcal/mol
3. COC1SC=NCC1=O.S; activation energy 39.2 ± 0.7 kcal/mol   ΔE +13.3 ± 0.7 kcal/mol  (loss of hydrogen sulfide)
4. CO[C@H]1S[C@]1(O)CNC=S; activation energy 50.8 ± 0.7 kcal/mol   ΔE -0.6 ± 0.7 kcal/mol
5. CO[C@H]1S[C@@H](S)N2C[C@]12O; activation energy 61.4 ± 0.7 kcal/mol   ΔE +12.4 ± 0.7 kcal/mol
6. C=C(O)C(OC)SC(=N)S; activation energy 63.3 ± 0.7 kcal/mol   ΔE +7.3 ± 0.7 kcal/mol
7. CO[C@H]1S[C@@H](S)NC=C1O; activation energy 70.0 ± 0.7 kcal/mol   ΔE +4.6 ± 0.7 kcal/mol  ([1,3] hydrogen shift)
Reactions of O=CC1=C2OC2NO1
1. O=Cc1o[nH+]cc1[O-]; activation energy 1.4 ± 0.6 kcal/mol   ΔE -67.5 ± 0.6 kcal/mol  (ring opening)
2. N=CC(=O)C(=O)C=O; activation energy 12.4 ± 2.1 kcal/mol   ΔE -103.6 ± 0.6 kcal/mol
Reactions of NC1=C(S)C1.O=C(Br)C#CO
1. O=C=CC(=O)Br.[NH3+]C1=C([S-])C1; activation energy -2.6 ± 0.8 kcal/mol   ΔE -7.5 ± 0.8 kcal/mol
2. NC1=C(SC(O)=C=C(O)Br)C1; activation energy 21.3 ± 0.9 kcal/mol   ΔE -15.8 ± 0.8 kcal/mol  (addition)
Reactions of C=N[C@H](C)[C@@](C)(OC)O[SiH3]
1. [CH2-][NH+]1[SiH2]OC(C)(OC)C1C; activation energy 57.2 ± 0.7 kcal/mol   ΔE +37.7 ± 0.7 kcal/mol
2. C=NC(C)C(=C)O[SiH3].CO; activation energy 72.4 ± 0.7 kcal/mol   ΔE +24.6 ± 0.7 kcal/mol  (loss of methanol)
3. C=N/C(C)=C(/C)O[SiH3].CO; activation energy 75.7 ± 0.7 kcal/mol   ΔE +23.2 ± 0.8 kcal/mol  (loss of methanol)
Reactions of CC#C/C(C)=C(/C=O)ON
1. CC#CC(C)=C=CO.N=O; activation energy 65.8 ± 0.7 kcal/mol   ΔE +49.4 ± 0.7 kcal/mol